[1,5] shift of a group: 6 computed examples (gas phase, electronic energies; machine-learned potential)

(reaction energy, barrier; kcal/mol)
- Cc1cccp1C → CC1(C)C=CC=P1: 5.4 ± 0.5, 38.3 ± 0.5
- O=NC12CC1=CC=C2Br → O=NC1(Br)C=CC2=C1C2: 24.4 ± 0.7, 34.4 ± 2.1
- Cc1cccp1C → CC1=PC(C)C=C1: 2.9 ± 0.5, 40.9 ± 0.5
- O=NC12CC1=CC=C2Br → O=NC12C=CC(Br)=C1C2: -1.7 ± 0.6, 28.5 ± 0.7
- C=NC(Cl)=C=COCC → C#C/C(Cl)=N\COCC: 1.7 ± 0.6, 53.9 ± 0.6
- FC1(Cl)C=NC2=CN21 → FC1C2=NC=C(Cl)N21: -36.5 ± 0.6, 38.3 ± 0.6